Computed reactions, easiest found (gas phase, electronic energies; products in contact; from a machine-learned potential, ±0.3 kcal/mol)

reactant: C=C(CC)CC[O-]
product: [CH-]=C(CC)CCO
reaction energy: 18.3 kcal/mol
barrier: 19.3 kcal/mol

reactant: C=C(CC)CC[O-]
product: CC[C-]1CCOC1
reaction energy: 23.0 kcal/mol
barrier: 25.1 kcal/mol

reactant: C=C(CC)CC[O-]
product: C=C([CH-]CO)CC
reaction energy: 6.0 kcal/mol
barrier: 33.3 kcal/mol

reactant: C=C(CC)CC[O-]
product: C=C.C=C([O-])CC
reaction energy: -2.2 kcal/mol
barrier: 45.6 kcal/mol

reactant: C=C(CC)CC[O-]
product: C=C(CC)C[CH-]O
reaction energy: 35.3 kcal/mol
barrier: 62.7 kcal/mol

reactant: C=C(CC)CC[O-]
product: C1CO1.C=[C-]CC
reaction energy: 62.6 kcal/mol
barrier: 69.4 kcal/mol